Calculated barriers for different R in [R]CC=O with phosphaethene (addition) (electronic energies, gas phase; relative to separate molecules; lowest routes found; machine-learned potential)

R = fluoromethyl: C=P.O=CCCF → C=POCCCF

barrier, reaction energy (eV)
R = propargyl, 1.62 ± 0.09, -1.20 ± 0.02
R = amino, 1.62 ± 0.02, -1.27 ± 0.02
R = hydroxy, 1.64 ± 0.02, -1.26 ± 0.02
R = H, 1.65 ± 0.02, -1.26 ± 0.02
R = fluoromethyl, 1.70 ± 0.02, -1.28 ± 0.02
R = methylthio, 1.75 ± 0.02, -1.23 ± 0.02
R = fluoro, 1.80 ± 0.02, -1.32 ± 0.02